Calculated barriers (electronic energies, gas phase; relative to separate molecules; closed-shell steps only; machine-learned potential)

From CC1=CCC(BN)C1=O
* CC1=CCC(BN)=C1O, barrier 67.2 ± 0.6 kcal/mol  ([1,3] hydrogen shift)
* CC1=C([O-])C(B=[NH2+])CC1, barrier 70.0 ± 0.7 kcal/mol  ([1,4] hydrogen shift)
* C[C@]12CC[C@H](BN1)C2=O, barrier 86.2 ± 0.6 kcal/mol
* C[C@H]1C(=O)[C@@H]2BN[C@H]1C2, barrier 88.6 ± 0.6 kcal/mol
* CC1=C(O)C(BN)C=C1, barrier 103.5 ± 0.6 kcal/mol  ([1,5] hydrogen shift)
From CN/C=N/CCl.CSC=S
* CSC(S)N(C)/C=N/CCl, barrier 27.5 ± 0.7 kcal/mol  (addition)
* CNC(/N=C/Cl)SCSC, barrier 30.7 ± 0.7 kcal/mol  (addition)
* CN[C@H](/N=C/Cl)[C@H](S)SC, barrier 45.2 ± 0.7 kcal/mol  (addition)
From C=NOC(C)OC#CO
* C=CON=C.O=C=CO, barrier 33.3 ± 0.6 kcal/mol
* C=NC(O)=C=O.CC=O, barrier 48.5 ± 2.1 kcal/mol  (loss of acetaldehyde)
* C=NO/C(C)=[O+]/[C-]=C/O, barrier 49.1 ± 0.6 kcal/mol  ([1,4] hydrogen shift)
* C=N.CC(=O)OC#CO, barrier 54.3 ± 2.1 kcal/mol
* C#N.CC(O)OC#CO, barrier 55.8 ± 0.6 kcal/mol  (loss of hydrogen cyanide)